Isomers, calculated energies in kcal/mol (gas phase, no zero-point energy; best shapes found)

| isomer | energy |
|---|---|
| N#CCCC(=O)C(O)CO | 0.0 |
| N#CC/C=C(\O)C(O)CO | 11.0 ± 0.7 |
| N#CCC[C@@]1(O)OC[C@H]1O | 15.8 ± 0.7 |
| N#CCC[C@@]1(O)O[C@@H]1CO | 21.3 ± 0.7 |

| isomer | energy |
|---|---|
| COCC1OC(=N)CC1=O | 0.0 |
| COCC(O)C(=O)CC#N | 3.7 ± 0.7 |
| COCC(O)/C(O)=C/C#N | 6.8 ± 0.7 |
| COC/C(O)=C(\O)CC#N | 12.6 ± 0.7 |
| COCC(O)C(=O)C=C=N | 22.6 ± 0.7 |
| COC[C@@H](O)C(=O)[C@@H]1C=N1 | 44.6 ± 0.7 |

| isomer | energy |
|---|---|
| CC(C=C=S)CC(=O)Cl | 0.0 |
| CC(C#CS)CC(=O)Cl | 13.0 ± 0.6 |
| C[C@@H]1C[C@](O)(Cl)C1=C=S | 20.3 ± 0.6 |
| C=CCC(O)(Cl)C#CS | 35.4 ± 0.6 |
| CC(C#C[S-])CC(=[OH+])Cl | 66.9 ± 2.1 |

| isomer | energy |
|---|---|
| CP(C)C1C[S+]1C(C)(C)C | 0.0 |
| CC(C)C[S+]1CC1P(C)C | 3.0 ± 0.7 |
| CP(C)[CH+]CSC(C)(C)C | 4.5 ± 0.7 |